Isomers by computed energy, kcal/mol (electronic energies, gas phase; best shapes found; from a machine-learned potential, ±0.8 kcal/mol)

isomer,energy
CCC(C)C#CN(CN)S#N,0
CCC(C)C#CN(CN)N=S,0
CCC(C)C#CN1CNSN1,3

isomer,energy
CCCNCC(C)N(C)P=S,0
C[C@@H]1CNC[C@@H](C)P(S)N1C,7
C/C=C\NCC(C)P(S)NC,13
C[C@@H]1C[NH2+]C[C@@H](C)P([S-])N1C,14
CNC(C)CNC/C(C)=P\S,30